Calculated reaction energies (electronic energies, gas phase; products apart; machine-learned potential, ±3 kJ/mol)

reaction, reaction energy (kJ/mol)
CN/C(F)=C(/C)OSC>>C/N=C(\F)C(C)=O.CS,-61
CN/C(F)=C(/C)OSC>>CN=C=C(C)OSC.F,94
C=C=CC(=C)NC1(C)CS1>>C=C=CC1=[NH+]C(C)([S-])CC1,-5
C=C=CC(=C)NC1(C)CS1>>C=C=CC(=C)NC(=C)CS,8
C=C=CC(=C)NC1(C)CS1>>C=C=C/C(C)=N\C1(C)CS1,-15